Easiest reactions found, calculated (gas phase, electronic energies; products apart; closed-shell steps only; ±3 kJ/mol)

**CC[C@@]12CNN[C@@](N)(C1)C2**

| product | reaction energy (kJ/mol) | barrier (kJ/mol) | kind |
|---|---|---|---|
| C=C(CC)CNNC(=C)N | +45 | 258 |  |

**CS[C@H]1C=CCC[C@@H]1C(F)F**

| product | reaction energy (kJ/mol) | barrier (kJ/mol) | kind |
|---|---|---|---|
| C=S.FC(F)C1C=CCCC1 | +110 | 186 |  |
| CSC1C=CCC/C1=C/F.F | +86 | 294 | loss of hydrogen fluoride |
| FC(F)[C@H]1CCC[C@@H]2CS[C@@H]21 | -6 | 410 |  |

**CCC1=NCCOC(=O)O1**

| product | reaction energy (kJ/mol) | barrier (kJ/mol) | kind |
|---|---|---|---|
| CC=C=NCCOC(=O)O | +57 | 173 |  |
| CCC(=O)/N=C\COC=O | +21 | 218 |  |
| C=C/N=C(/CC)OC(=O)O | -3 | 243 |  |
| C/C=N\C(=O)CC.O=C=O | -76 | 245 | loss of carbon dioxide |
| C/C=C1/NCCOC(=O)O1 | +43 | 304 | [1,3] hydrogen shift |